Computed reactant, transition state and product (gas phase, electronic energies; ±0.03 eV)

CCC12C[B-]13C[N+]32C → C=C(CC)B1CN1C

Reactant (Å):
C -1.583 -1.320 1.148
C -0.209 -0.784 1.535
C 0.554 -0.230 0.382
C 1.229 -0.987 -0.794
B 1.768 0.361 -0.251
C 1.435 1.855 -0.341
N 0.106 1.116 -0.195
C -0.661 1.084 -1.442
H -2.093 -1.750 2.009
H -2.212 -0.524 0.752
H -1.493 -2.093 0.385
H 0.389 -1.586 1.973
H -0.310 -0.002 2.288
H 0.723 -1.139 -1.743
H 1.763 -1.866 -0.449
H 1.596 2.499 0.515
H 1.523 2.392 -1.281
H -0.060 0.829 -2.319
H -1.466 0.360 -1.347
H -1.097 2.070 -1.595

Transition state (Å), 0.51 eV above it:
C -1.574 -1.453 0.988
C -0.277 -0.909 1.578
C 0.738 -0.532 0.578
C 1.172 -1.037 -0.740
B 1.510 0.434 -0.180
C 1.443 1.960 -0.350
N 0.118 1.397 -0.113
C -0.631 1.260 -1.360
H -2.213 -1.852 1.774
H -2.125 -0.666 0.477
H -1.373 -2.251 0.275
H 0.198 -1.691 2.182
H -0.469 -0.064 2.236
H 0.446 -1.332 -1.494
H 2.054 -1.669 -0.709
H 1.790 2.585 0.462
H 1.611 2.367 -1.342
H -0.015 0.937 -2.205
H -1.450 0.556 -1.232
H -1.050 2.240 -1.596

Product (Å), at -2.17 eV:
C -1.677 -1.560 -0.002
C -0.525 -1.498 0.999
C 0.752 -1.013 0.362
C 1.828 -1.807 0.256
B 0.828 0.423 -0.193
C 1.557 1.621 -0.893
N 0.174 1.586 -0.368
C -0.894 2.534 -0.373
H -2.598 -1.884 0.480
H -1.855 -0.583 -0.451
H -1.449 -2.259 -0.806
H -0.363 -2.483 1.442
H -0.798 -0.822 1.813
H 1.825 -2.823 0.636
H 2.737 -1.456 -0.212
H 2.248 2.269 -0.359
H 1.647 1.681 -1.975
H -1.137 2.828 -1.396
H -1.778 2.095 0.087
H -0.617 3.431 0.183

Bond lengths, start to saddle to product (Å; atoms in order): C3–N7 1.53, 2.14, 2.76; C4–B5 1.55, 1.61, 2.48